Isomers by computed energy, kcal/mol (gas phase, electronic energies; best shapes found; machine-learned potential)

isomer,energy
CC(C(=O)Br)C(C)(C)C,0
CCC1(Br)CC(C)(C)O1,17 ± 1
C/C(Br)=C/OC(C)(C)C,23 ± 1
C/C=C(\Br)OC(C)(C)C,25 ± 1

---

isomer,energy
COC(C)C=P,0
CO[C@H]1C[C@H]1P,10 ± 1
C=[O+][CH-]C(C)P,50 ± 1

---

isomer,energy
C1=CC=CC=CN=1,0
C1=CC2=NC2C=C1,5 ± 1
C1=CC2C=CC2=N1,8 ± 1
C1=CC2C=C2N=C1,18 ± 1
C1#CN=CCC=C1,28 ± 1

---

isomer,energy
N/C(Cl)=C/C1CN1,0
NCC=C=C(N)Cl,5 ± 1
NC#CC(Cl)CN,5 ± 1

---

isomer,energy
CCNC(=O)CC(C)Br,0
CC/N=C(/C)OC(C)Br,26 ± 1
C=C(NCC)OC(C)Br,33 ± 1

---

isomer,energy
C=C=NCC(CO)N=C=N,0
C=C=N[C@H]1C(N)=N[C@H]1CO,4 ± 1
C=C=N/C=C(N)/N=C\CO,5 ± 1

---

isomer,energy
O=C(CF)c1cc[nH]c1,0
C=C=C(C=N)C(=O)CF,50 ± 1
C#C/C(C=N)=C(\O)CF,54 ± 1
C=C=C(C=N)/C(O)=C/F,56 ± 1

---

isomer,energy
COC(Br)(BNN)C=O,0
CO/C(Br)=C(/O)BNN,5 ± 1
COC(Br)/C(O)=[BH-]/[NH+]=N,31 ± 2

---

isomer,energy
CC(=N)[C@H](N)[C@@H](C)N,0
C=C(N)[C@H](N)[C@@H](C)N,6 ± 1
C[C@@H](N)[C@]1(N)C[C@H]1N,15 ± 1

---

isomer,energy
C[C@]1(O)CNO[C@H]1F,0
CNOC(F)C(C)=O,8 ± 1
CC1(O)C[NH+]([O-])C1F,34 ± 1